Ring opening, calculated barrier and reaction energy (electronic energies, gas phase; closed-shell steps only; from a machine-learned potential)

barrier, reaction energy in kcal/mol
CCC1=C(C)C(NO)NN1>>CC[C-]([NH+]=N)/C(C)=C\NO  44.2 ± 0.7  22.5 ± 0.7
O=C(F)N1CN1>>C=[NH+]/N=C(/[O-])F  42.8 ± 0.4  -7.3 ± 0.4
C=C1C=C(Cl)C1N>>C=C=C/C(Cl)=C/N  30.5 ± 0.5  -1.1 ± 0.5
CC(C)(S)C1(O)C=N1>>[CH]/N=C(/O)C(C)(C)S  44.0 ± 0.6  16.3 ± 0.6
FCC1NS1>>FC/C=[NH+]\[S-]  29.9 ± 0.3  -1.8 ± 0.3